Computed reactions and their energies (gas phase, no zero-point energy; reactants and products apart; closed-shell steps only; from a machine-learned potential, ±0.6 kcal/mol)

Start: C=CC(=C)OC.CCN

| product | reaction energy (kcal/mol) |
|---|---|
| C=C[C@@](C)(OC)[C@@H](C)N | -17.2 |
| CCNC/C=C(/C)OC | -13.2 |
| C=C(OC)C(C)CCN | -22.3 |

Start: COCC(O)C(O)O

| product | reaction energy (kcal/mol) |
|---|---|
| COCC(O)C=O.O | 12.7 |
| COC/C(O)=C\O.O | 21.3 |
| CO/C=C/C(O)O.O | 13.0 |
| CO/C=C\C(O)O.O | 15.9 |
| COC/C(O)=C/O.O | 17.2 |
| COCC=C(O)O.O | 10.3 |

Start: CC[C@@]1(CN)C[C@@H]1F

| product | reaction energy (kcal/mol) |
|---|---|
| C=CC(F)(CC)CN | -12.8 |
| C/C=C(\CN)CCF | -7.4 |
| C/C=C(/CN)CCF | -9.2 |
| CC/C(=C/N)C(C)F | -16.5 |
| CCC1(CN)C=C1.F | 36.9 |
| C=N.CC[C@H]1C[C@@H]1F | 23.0 |
| CC[C@@H]1C[C@]1(F)CN | -3.1 |

Start: CN[C@@H](C)[C@H]1S[C@@H]1Cl

| product | reaction energy (kcal/mol) |
|---|---|
| CN[C@@H](C)[C@H](Cl)C=S | 2.3 |
| CN[C@@H](C)[C@@H](Cl)C=S | 1.5 |
| CN/C(C)=C/C(S)Cl | -2.4 |
| CNC(C)/C=C(\S)Cl | 2.8 |
| C=C[C@H]1S[C@@H]1Cl.CN | 21.3 |